Lowest calculated barriers found (gas phase, no zero-point energy; closed-shell steps only; ±0.8 kcal/mol)

reactant: CCC(=C=C=O)C/N=C/O
product: CC[C@H]1C=N[C@@H](O)C1=C=O
reaction energy: -19 kcal/mol
barrier: 43 kcal/mol


reactant: COc1ccc(CC(=O)Br)cc1
product: COc1ccc(/C=C(/O)Br)cc1
reaction energy: 19 kcal/mol
barrier: 74 kcal/mol

reactant: COc1ccc(CC(=O)Br)cc1
product: COC1=CC/C(=C\C(=O)Br)C=C1
reaction energy: 24 kcal/mol
barrier: 88 kcal/mol